[R]C(C)(C)C[OH2+] (loss of water): calculated barriers for 8 substituents R (gas phase, no zero-point energy; products in contact; lowest routes found; machine-learned potential)

R = hydroxy: CC(C)(O)C[OH2+] → CCC(C)=[OH+].O

| R | barrier (kJ/mol) | reaction energy (kJ/mol) |
|---|---|---|
| methyl | 53 ± 1 | -14 ± 1 |
| tert-butyl | 57 ± 2 | -19 ± 2 |
| cyclopropyl | 68 ± 1 | -57 ± 1 |
| 2-thienyl | 92 ± 3 | -66 ± 3 |
| fluoro | 96 ± 2 | 4 ± 2 |
| mercapto | 99 ± 2 | -41 ± 2 |
| hydroxy | 103 ± 1 | -52 ± 1 |
| H | 108 ± 1 | 40 ± 1 |